Computed reactions and their energies (gas phase, electronic energies; relative to separate molecules; machine-learned potential, ±0.8 kcal/mol)

reaction, reaction energy (kcal/mol)
C=C(CN)NP.CC1C=C(Cl)O1>>C[C@H]1C[C@](Cl)(C/C(CN)=N\P)O1  -33.7
C=C(CN)NP.CC1C=C(Cl)O1>>C=C(CN[C@]1(Cl)C[C@@H](C)O1)NP  -34.3